Computed activation energies (electronic energies, gas phase; closed-shell steps only)

C[C@@H]1C(=O)N[C@@H]1C

| product | barrier (kcal/mol) |
|---|---|
| C/C=C\C.N=C=O | 49.6 ± 0.5 |
| CC=C=O.CC=N | 54.5 ± 0.5 |
| C[C@@H]1C(O)=N[C@@H]1C | 63.0 ± 0.5 |
| CC(=C=O)C(C)N | 81.3 ± 0.5 |
| CC1=C(O)NC1C | 87.6 ± 0.5 |
| CCC(C)N=C=O | 97.2 ± 0.5 |

C[Si](C)(C)[C@@H]1C(=O)N[C@@H]1[C@H]1CO1

| product | barrier (kcal/mol) |
|---|---|
| CC(=O)[C@H]1NC(=O)[C@H]1[Si](C)(C)C | 62.8 ± 2.2 |
| C[Si](C)(C)C[C@H](N=C=O)[C@H]1CO1 | 97.2 ± 0.8 |